Addition: 6 computed examples (gas phase, electronic energies; relative to the pair in contact; ±2 kJ/mol)

reaction energy in kJ/mol
- C=C=CCC.[CH2-]C#N → CC/C=[C-]\CCC#N: -37
- C=C=C.C=[NH2+] → C=C(C)C=[NH2+]: -214
- C=C=CBr.C=[O+]C → C=CC(Br)/C=[O+]/C: -172
- C#CCC=C=C.C[S-] → C=C=CC/[C-]=C\SC: 36
- C#CC=C=C.C[S-] → [CH-]=C(C=C=C)SC: 39
- C=C=COC.C[S-] → CO/C=[C-]/CSC: 48